Computed reactions and their energies (gas phase, electronic energies; reactants and products apart; closed-shell steps only; machine-learned potential, ±0.6 kcal/mol)

Start: CC1=C(O)SC1.ClCC1C[SiH2]1
1. CC1=C(CC(CCl)[SiH2]O)SC1; ΔE -74.9 kcal/mol

---

Start: C[C@]1(Br)O[C@H]2C[C@@H](O)N21
1. CC(=O)Br.OC1CC=N1; ΔE -6.4 kcal/mol  (retro-[2+2] cycloaddition)
2. C/C(Br)=N/C(O)CC=O; ΔE -33.2 kcal/mol
3. Br.CC(=O)N1C=CC1O; ΔE -9.0 kcal/mol  (loss of hydrogen bromide)

---

Start: CCC/C=[O+]/c1ccccc1
1. CC/C=C/[OH+]c1ccccc1; ΔE 19.6 kcal/mol  ([1,3] hydrogen shift)

---

Start: CN/N=C/C(C)(C)NN
1. CNNC=C(C)C.N=N; ΔE 28.6 kcal/mol
2. CC(C)(C#N)NN.CN; ΔE -14.7 kcal/mol  (loss of methylamine)
3. CNNC1NNC1(C)C; ΔE 13.6 kcal/mol

---

Start: NC1CC/C1=C/OCO
1. C=O.N[C@H]1CC[C@H]1C=O; ΔE 6.0 kcal/mol  (loss of formaldehyde)
2. C=O.NC1CC/C1=C/O; ΔE 11.5 kcal/mol  (loss of formaldehyde)
3. N[C@H]1CC[C@]12COCO2; ΔE -11.7 kcal/mol
4. N=CCC/C=C/OCO; ΔE -7.3 kcal/mol
5. CC/C(C=N)=C/OCO; ΔE -11.9 kcal/mol

---

Start: PCC1C=CCC1
1. C1=CCCC1.C=P; ΔE 25.4 kcal/mol
2. C1C[C@H]2CP[C@H]2C1; ΔE -4.7 kcal/mol
3. C1C[C@H]2C[C@@H]1CP2; ΔE -17.4 kcal/mol
4. C=C/C=C(\C)CP; ΔE 11.0 kcal/mol

---

Start: BrC1=C=CCNC1
1. C=CC#CBr.C=N; ΔE 18.7 kcal/mol  (retro-[4+2] cycloaddition)
2. C#CC(=C)Br.C=N; ΔE 14.4 kcal/mol  (retro-[4+2] cycloaddition)
3. C=C=C(Br)CN=C; ΔE -6.8 kcal/mol
4. C=NCCC#CBr; ΔE -1.5 kcal/mol
5. Br.C1#CCNC=C1; ΔE 30.7 kcal/mol  (loss of hydrogen bromide)
6. Br.C1=C=CNCC=1; ΔE 43.4 kcal/mol  (loss of hydrogen bromide)

---

Start: C/C=N/C(=C=C[SiH2]N)ON
1. C#C/C(=N\C(C)[SiH2]N)ON; ΔE -1.9 kcal/mol  ([1,5] shift of a group)
2. CC1NOC(=C=C[SiH2]N)N1; ΔE -10.0 kcal/mol